Calculated barriers (electronic energies, gas phase; relative to separate molecules)

reaction, barrier (kJ/mol)
CN=C=S.O=[N+]([O-])O -> CNC#SO[N+](=O)[O-] | 119 ± 2
CN=C=S.O=[N+]([O-])O -> C/N=C1\ON(O)OS1 | 181 ± 2
CN=C=S.O=[N+]([O-])O -> C[N+](O)=C=S.O=N[O-] | 242 ± 9